Isomers, calculated energies in eV (gas phase, electronic energies; best shapes found; machine-learned potential)

isomer,energy
BC=C=O,0.00
C=[BH-]C#[O+],0.23 ± 0.01
OC1=CB1,0.82 ± 0.01
BC#CO,1.61 ± 0.01

isomer,energy
CC(C)=C1C[SiH2]CO1,0.00
C=C1OC[SiH2]CC1C,0.07 ± 0.02
C=C(C)C(=C)OC[SiH3],0.88 ± 0.02
CC1=C(OC[SiH3])CC1,1.31 ± 0.02

isomer,energy
[C-]#[N+]C1CCOC1,0.00
C1=CN=CCOC1,0.13 ± 0.02
C1=N[C@@H]2CCO[C@H]12,0.19 ± 0.02
O=CCC1C=CN1,0.49 ± 0.02
C=C[C@H]1N=C[C@H]1O,0.64 ± 0.02

isomer,energy
CC1=CC=CC1C,0.00
CC1(C)C=CC=C1,0.09 ± 0.01
C[C@@]12CC=C[C@@H]1C2,0.48 ± 0.01

isomer,energy
N/C=C1\CCC(CO)C1=S,0.00
NC[C@@]12CC[C@@H](CO1)C2=S,0.55 ± 0.03
NCC1=CCC(C=S)CO1,0.85 ± 0.03
NCC1(C=S)CC=CCO1,1.04 ± 0.03
S[C@]12NC[C@]13CC[C@H]2CO3,1.84 ± 0.03
NCC12CCC(=C1S)CO2,3.67 ± 0.09

isomer,energy
C[C@@H]1C[C@H]2S[C@@]2(F)C1,0.00
CC1CC(F)=C(S)C1,0.09 ± 0.03
C[C@@H]1C=C[C@@](F)(S)C1,0.10 ± 0.02
C[C@H]1C=C(F)[C@H](S)C1,0.20 ± 0.02
C[C@H]1C[C@](F)(C=S)C1,0.91 ± 0.02

isomer,energy
C[Si]1(O)C=C1[SiH3],0.00
C=[Si](O)/C=C/[SiH3],0.66 ± 0.02
C[SiH](O)C=C=[SiH2],0.72 ± 0.02
C=C([SiH3])[Si](=C)O,0.73 ± 0.02

isomer,energy
C=C/C=N/C(C)N=C,0.00
C=C/C=N\C(C)N=C,0.18 ± 0.02
C=C/C=N/N(C)C=C,0.81 ± 0.02
C#C/C=N/C(C)NC,0.86 ± 0.02
C=C=CN1C(C)N1C,2.16 ± 0.02

isomer,energy
N[C@@H]1C[C@H](Cl)OC1=S,0.00
NC(C=S)CC(=O)Cl,0.20 ± 0.02
NC(CC=O)C(=S)Cl,0.50 ± 0.02
S[C@@]12N[C@@H]1C[C@H](Cl)O2,1.10 ± 0.02
O[C@@H](Cl)C[C@H]1NC1=S,1.35 ± 0.02

isomer,energy
C[C@@H]1CCC2=NCCC[C@H]21,0.00
CC1(C)CC2=NCCCC21,0.90 ± 0.03
C=C(C)C1CCCNC1=C,0.93 ± 0.03